Calculated relative energies of isomers, kcal/mol (gas phase, no zero-point energy; best shapes found; machine-learned potential)

isomer,energy
CC(=O)C1CSCS1,0.0
C/C(O)=C1\CSCS1,7.4 ± 0.6
C/C(O)=C1/CSCS1,9.6 ± 0.6
C=C(O)C1CSCS1,10.1 ± 0.6
CSC(C=S)C(C)=O,17.0 ± 0.6
C=C(SCS)C(C)=O,17.2 ± 0.6
C/C(O)=C/CSC=S,18.4 ± 0.6
C=[S+]CC([S-])C(C)=O,63.0 ± 2.1

isomer,energy
N#C/C([O-])=C/CF,0.0
C=CC([O-])(F)C#N,6.7 ± 0.5
N=C1C([O-])=C1CF,40.3 ± 0.5
[O-]C1=C=NC1CF,64.0 ± 0.5